Loss of formaldehyde: 10 computed examples (gas phase, no zero-point energy; closed-shell steps only)

barrier in kcal/mol
CNCOO/N=C(/N)C(=O)O | C=O.CNC(N)(N=O)C(=O)O | 22.4 ± 1.0
CON1COC(O)C=C1C | C=O.CC1=NCOC(O)C1 | 33.7 ± 0.7
CC#CN(CO)CO | C=O.CC=C=NCO | 40.5 ± 0.6
COCC1=C[C@@H]2CC[C@H]1C2 | C=C1C[C@@H]2CC[C@H]1C2.C=O | 47.4 ± 0.5
COC(C(C)=N)C(=S)CS | C/C(N)=C\C(=S)CS.C=O | 58.8 ± 0.7
O=CCC(O)c1cccs1 | C=C(O)c1cccs1.C=O | 64.4 ± 0.7
CPC(/C=C/S)CO | C=O.CPC/C=C/S | 89.9 ± 0.6
CCCCC(CCl)COC | C=O.CCCCC(C)CCl | 92.2 ± 2.1
C[C@@H](CF)[C@@H](CO)CN(C)O | C=O.CC(CF)CCN(C)O | 92.3 ± 0.8
C=NC(=C)CO | C=CN=C.C=O | 102.0 ± 0.5